Calculated relative energies of isomers, kJ/mol (gas phase, electronic energies; best shapes found; machine-learned potential, ±2 kJ/mol)

| isomer | energy |
|---|---|
| CC=C=CCC(C)=N | 0 |
| CC#C[C@@H]1C[C@]1(C)N | 45 |
| C#CC(C)NC(=C)C | 45 |